Calculated reaction energies (electronic energies, gas phase; reactants and products apart; closed-shell steps only; machine-learned potential)

Reactant: CC(=C=CF)OS
Product: CC(/C=C\F)=[O+]/[S-]
Reaction energy: -18 ± 2 kJ/mol

Reactant: CC(=C=CF)OS
Product: CC(/C=C/F)=[O+]/[S-]
Reaction energy: -17 ± 2 kJ/mol

Reactant: CC(=C=CF)OS
Product: CC(=O)/C(S)=C/F
Reaction energy: -210 ± 2 kJ/mol

Reactant: CC(=C=CF)OS
Product: C#CC(C)(F)OS
Reaction energy: -23 ± 2 kJ/mol

---

Reactant: CC(C)(C)C(C)(F)C(O)=C=O
Product: C/C(=C(\O)C(=O)F)C(C)(C)C
Reaction energy: -92 ± 3 kJ/mol

Reactant: CC(C)(C)C(C)(F)C(O)=C=O
Product: CC1(C)CC(=O)[C@@H](O)[C@]1(C)F
Reaction energy: -135 ± 3 kJ/mol

Reactant: CC(C)(C)C(C)(F)C(O)=C=O
Product: CC(C)(C)C(C)(F)C=O.[C-]#[O+]
Reaction energy: -75 ± 3 kJ/mol

---

Reactant: C=C1N=CN(C)C1(O)/C=N/C
Product: C/N=C/N=C(/C)C(=O)/C=N/C
Reaction energy: 53 ± 3 kJ/mol

---

Reactant: C=C1P2CC1(Cl)N=N2
Product: C=C1P2CC12Cl.N#N
Reaction energy: -117 ± 2 kJ/mol

Reactant: C=C1P2CC1(Cl)N=N2
Product: C=C(Cl)C12CP1N=N2
Reaction energy: 67 ± 2 kJ/mol

---

Reactant: C/C(O)=N\F.O=C1C[C@@H]2S[C@H]12
Product: CC(=O)N(F)[C@@]1(O)C[C@@H]2S[C@@H]21
Reaction energy: -59 ± 3 kJ/mol

---

Reactant: CC#CC1(Br)COC1
Product: CC(Br)=C=C1COC1
Reaction energy: 8 ± 2 kJ/mol

Reactant: CC#CC1(Br)COC1
Product: Br.C=C=C=C1COC1
Reaction energy: 125 ± 2 kJ/mol

Reactant: CC#CC1(Br)COC1
Product: Br.CC#CC1=COC1
Reaction energy: 72 ± 2 kJ/mol

Reactant: CC#CC1(Br)COC1
Product: C=C(Br)C#CC.C=O
Reaction energy: 30 ± 2 kJ/mol

---

Reactant: CPC1=C(CO)C1Br
Product: C=C1/C(=P/C)C1Br.O
Reaction energy: 42 ± 2 kJ/mol

Reactant: CPC1=C(CO)C1Br
Product: C=C1/C(=P\C)C1Br.O
Reaction energy: 43 ± 2 kJ/mol

Reactant: CPC1=C(CO)C1Br
Product: CP[C@@H]1[C@@H](Br)[C@]12CO2
Reaction energy: 29 ± 2 kJ/mol

---

Reactant: C#COC(C)C.C/C=N\CNC
Product: C=CN(/C=C/OC(C)C)CNC
Reaction energy: -159 ± 4 kJ/mol

---

Reactant: CCC(COCN)C(N)=O
Product: CCC(COCN)C(=N)O
Reaction energy: 57 ± 3 kJ/mol

Reactant: CCC(COCN)C(N)=O
Product: C=N.CCC(CO)C(N)=O
Reaction energy: 72 ± 3 kJ/mol

Reactant: CCC(COCN)C(N)=O
Product: C=C.NCOC/C=C(\N)O
Reaction energy: 204 ± 3 kJ/mol

Reactant: CCC(COCN)C(N)=O
Product: C=C.NCOC/C=C(/N)O
Reaction energy: 202 ± 3 kJ/mol

Reactant: CCC(COCN)C(N)=O
Product: CCC(=C=O)COCN.N
Reaction energy: 168 ± 3 kJ/mol

Reactant: CCC(COCN)C(N)=O
Product: CCCCOCN.N=C=O
Reaction energy: 72 ± 3 kJ/mol

---

Reactant: C#CC1(N)CO1.Cc1nccn1C
Product: CN1[C@@H]2C=N[C@@]1(C)C([C@@]1(N)CO1)=C2
Reaction energy: -41 ± 4 kJ/mol

Reactant: C#CC1(N)CO1.Cc1nccn1C
Product: C=C(c1cnc(C)n1C)C1(N)CO1
Reaction energy: -184 ± 4 kJ/mol

---

Reactant: C=C1CCCC1(C)C(C)=O
Product: C=CCC(=C)/C(C)=C(/C)O
Reaction energy: 113 ± 2 kJ/mol

Reactant: C=C1CCCC1(C)C(C)=O
Product: C=C(O)C1(C)CCCC1=C
Reaction energy: 49 ± 2 kJ/mol

Reactant: C=C1CCCC1(C)C(C)=O
Product: C[C@@H]1OCC2=CCC[C@]21C
Reaction energy: 37 ± 2 kJ/mol

Reactant: C=C1CCCC1(C)C(C)=O
Product: C=C1CCCC1=C.CC=O
Reaction energy: 117 ± 2 kJ/mol

Reactant: C=C1CCCC1(C)C(C)=O
Product: CC(=O)[C@@]12CCC[C@]1(C)C2
Reaction energy: 1 ± 2 kJ/mol

Reactant: C=C1CCCC1(C)C(C)=O
Product: CC(=O)[C@@]1(C)C[C@H]2C[C@]21C
Reaction energy: 101 ± 2 kJ/mol

---

Reactant: BrC1C[SiH2]S1.CC(C)N=N
Product: CC(C)/N=N\[SiH2]SC(C)Br
Reaction energy: -69 ± 3 kJ/mol